Calculated reaction energies (electronic energies, gas phase; reactants and products apart; closed-shell steps only; ±0.6 kcal/mol)

product, reaction energy (kcal/mol)

From CCC(N[SiH2]N)OC
CC/C=N/[SiH2]N.CO	22
CC/C=N\[SiH2]N.CO	24
CCC=O.CN[SiH2]N	11
C/C=C/OC.N[SiH2]N	19
C.CCC(=O)N[SiH2]N	-20
CC.CO/C=N/[SiH2]N	13
From NC1C/C1=C\O.PC(S)/C=C/Br
N[C@@H]1C[C@]1(C=O)[C@@H](CBr)[C@@H](P)S	-47
From C[C@@H](N)[C@@](C)(N)CNO
C[C@@H](N)[C@@](C)(N)C=N.O	-25
CC(N)CNO.CC=N	20
CC(=N)C(C)N.CNO	19
From CSC(C)(N)N.N=C1CC1O
CSC(N)(N)CC(=N)C(C)O	-48
From Oc1c[nH]cc1Cl
OC1=C(Cl)CN=C1	9
OC1=C(Cl)C=NC1	8
O=C1CNC=C1Cl	3
[O-]C1=C(Cl)C[NH+]=C1	31
From BC(C)(O)OC(=O)CC
[BH3-]C/C(O)=[O+]/C(=O)CC	16
From CC1N=C(S)N/C1=C/N
CC1NC(=S)N/C1=C/N	-16
CC(N=C=S)/C(N)=C\N	2
CC1N=C([S-])[NH2+]/C1=C/N	19
CC1N=C(S)N=C1CN	-5
CC(N=C=S)C(=N)CN	0
CC1[NH+]=C(S)N/C1=C/[NH-]	31
CC(/C=C/N)=N/C(=N)S	4
From S=C1CCSC=N1
C=C.S=C=NC=S	30
SC1=CCSC=N1	6
[C-]#[N+]C(=S)CCS	28
C1N=C2SC2CS1	24
C=CSCN=C=S	11
C=CC(=S)NC=S	5